Retro-[4+2] cycloaddition, calculated reaction energy and barrier (electronic energies, gas phase; products apart; closed-shell steps only; from a machine-learned potential)

(reaction energy, barrier; eV)
CC1=C(C)N(O)SCO1>>C=S.CC(=O)/C(C)=N/O  -0.26 ± 0.03  0.84 ± 0.03
OC1OCNC=C1Cl>>C=O.N=C/C(Cl)=C/O  1.02 ± 0.02  1.62 ± 0.03
NCC1=NON=NC1>>C=NN=O.N#CCN  0.17 ± 0.02  1.71 ± 0.03
NC1NN=CCC1=S>>C=CN=N.NC=C=S  2.37 ± 0.02  3.07 ± 0.02
NCC1=NON=NC1>>C=C(CN)N=O.N#N  -1.79 ± 0.09  0.13 ± 0.02
CC1N=CSCN1>>C/C=N/C=S.C=N  1.72 ± 0.02  1.69 ± 0.02
C=CC1(C)C=NOCS1>>C=C/C(C)=C/N=O.C=S  1.73 ± 0.09  2.16 ± 0.03
C[C@H]1OC2=CN[C@@H](O1)[C@H]2C>>CC1C=[NH+]C=C1[O-].CC=O  -1.09 ± 0.03  0.80 ± 0.03
C[C@H]1N=CO[C@@H](SC=N)O1>>C/C=N/C=O.N=CSC=O  0.50 ± 0.03  1.24 ± 0.03
OC1=C(Br)OCCS1>>C=C.O=C(Br)C(O)=S  0.39 ± 0.02  1.49 ± 0.02